Easiest reactions found, calculated (gas phase, no zero-point energy; relative to separate molecules; products in contact; closed-shell steps only; ±3 kJ/mol)

reaction, barrier, reaction energy (kJ/mol)
C1=C2CNCN2N1.N=C=CCC=O>>N#C[C@H](CC=O)[C@]12CNCN1NC2  61  -266
C1=C2CNCN2N1.N=C=CCC=O>>N=C=C/C=C\O[C@H]1NN2CNC[C@H]12  108  -119
OCCF.c1ccncc1>>FCCOC1C=CC=CN1  183  +46
OCCF.c1ccncc1>>FCCOC1C=CN=CC1  271  +77
OCCF.c1ccncc1>>FCCOC1CC=CC=N1  272  +55
OCCF.c1ccncc1>>FCCOC1C=CNC=C1  295  +57
OCCF.c1ccncc1>>FCCOC1C=NC=CC1  297  +82
OCCF.c1ccncc1>>OC[C@H](F)[C@@H]1C=CCC=N1  300  +28
OCCF.c1ccncc1>>OC[C@H](F)[C@H]1C=CCN=C1  310  +35
C=CN(C)C.COCCF>>COCCCC=[N+](C)C.[F-]  307  +9
C=CN(C)C.COCCF>>COC(CF)CCN(C)C  399  -85
C=CC=C.FCc1ccncc1>>C=C[C@H]1C[C@@H]2C=C(CF)[C@H]1C=N2  123  -17
C=CC=C.FCc1ccncc1>>FCC1=CC=N[C@H]2CC=CC[C@@H]12  151  -55
C=CC=C.FCc1ccncc1>>C/C=C\Cc1cnccc1CF  181  -98
C=CC=C.FCc1ccncc1>>C=C/C=C\C1C=NCC=C1CF  224  +31
C=CC=C.FCc1ccncc1>>C=CC(=C)C1C=NCC=C1CF  260  +31
C=CC=C.FCc1ccncc1>>C/C=C/Cc1cc(CF)ccn1  306  -108
C=CC=C.FCc1ccncc1>>C=CCCC1C=C(CF)C=C=N1  391  +207